Computed reactant, transition state and product (gas phase, electronic energies; ±0.6 kcal/mol)

C=C=C1C=CSBC1=C → C#CC1=C(C)BSC=C1 ([1,5] hydrogen shift)

Reactant (Å):
C 2.530 1.444 0.557
C 1.435 0.857 0.159
C 0.323 0.253 -0.231
C -0.043 0.332 -1.647
C -1.073 -0.289 -2.236
S -2.237 -1.357 -1.467
B -1.724 -1.342 0.227
C -0.533 -0.497 0.725
C -0.333 -0.431 2.057
H 3.482 0.929 0.536
H 2.519 2.467 0.910
H 0.594 0.947 -2.268
H -1.245 -0.161 -3.295
H -2.369 -2.004 0.973
H 0.447 0.180 2.497
H -0.962 -0.998 2.728

Transition state (Å), 38.7 kcal/mol above it:
C 2.109 1.127 0.956
C 1.356 1.332 -0.066
C 0.235 0.585 -0.470
C -0.204 0.581 -1.837
C -1.175 -0.207 -2.347
S -2.028 -1.426 -1.469
B -1.320 -1.350 0.156
C -0.289 -0.280 0.526
C 0.231 -0.275 1.848
H 1.731 0.036 1.443
H 2.747 1.711 1.596
H 0.281 1.283 -2.501
H -1.460 -0.126 -3.386
H -1.733 -2.157 0.925
H 0.267 0.655 2.403
H 0.068 -1.158 2.454

Product (Å), at -11.9 kcal/mol:
C 2.307 1.946 0.434
C 1.397 1.236 0.078
C 0.315 0.395 -0.345
C -0.092 0.542 -1.712
C -1.093 -0.150 -2.304
S -2.059 -1.334 -1.524
B -1.412 -1.378 0.133
C -0.262 -0.482 0.553
C 0.258 -0.533 1.965
H 1.339 -0.681 1.983
H 3.110 2.565 0.750
H 0.448 1.266 -2.309
H -1.341 0.022 -3.342
H -1.947 -2.152 0.858
H 0.060 0.407 2.485
H -0.214 -1.336 2.523

Changing bonds at start, saddle and product (Å; atoms numbered as listed): C1–H10 1.08, 1.25, 3.20; C9–H10 4.33, 1.59, 1.09


CC/C=C1\C=C(O)C1 → C=C(O)C=C=CCC (ring opening)

Reactant (Å):
C 2.622 -0.159 -1.389
C 1.248 0.501 -1.483
C 0.160 -0.384 -0.958
C -0.603 -0.093 0.095
C -0.751 1.016 1.046
C -1.751 0.373 1.684
O -2.510 0.694 2.744
C -1.737 -0.854 0.799
H 2.881 -0.361 -0.351
H 3.397 0.476 -1.821
H 2.630 -1.108 -1.926
H 1.250 1.442 -0.929
H 1.044 0.754 -2.527
H 0.008 -1.335 -1.457
H -0.261 1.965 1.185
H -3.137 -0.013 2.904
H -2.630 -1.015 0.195
H -1.436 -1.783 1.284

Transition state (Å), 40.4 kcal/mol above it:
C 2.649 0.271 -1.649
C 1.156 0.579 -1.582
C 0.391 -0.491 -0.845
C -0.185 -0.288 0.325
C -0.448 0.456 1.456
C -1.778 0.133 1.690
O -2.667 0.928 2.328
C -2.071 -1.059 0.994
H 3.076 0.232 -0.647
H 3.181 1.032 -2.219
H 2.827 -0.693 -2.123
H 0.992 1.537 -1.089
H 0.759 0.668 -2.595
H 0.320 -1.468 -1.310
H 0.238 1.039 2.053
H -3.457 0.414 2.515
H -3.055 -1.227 0.561
H -1.504 -1.945 1.233

Product (Å), at 5.4 kcal/mol:
C 2.801 0.425 -1.752
C 1.290 0.248 -1.654
C 0.912 -0.656 -0.511
C 0.206 -0.283 0.522
C -0.517 0.099 1.548
C -1.981 0.003 1.620
O -2.430 0.514 2.806
C -2.780 -0.504 0.676
H 3.194 0.890 -0.849
H 3.066 1.052 -2.603
H 3.298 -0.537 -1.876
H 0.801 1.213 -1.524
H 0.913 -0.184 -2.583
H 1.278 -1.679 -0.548
H -0.032 0.517 2.423
H -3.386 0.431 2.831
H -3.853 -0.538 0.805
H -2.356 -0.893 -0.235

Bond lengths, start to saddle to product (Å; atoms in order): C4–C8 1.54, 2.14, 3.00


C=NC1[C@H](C)C[C@H]1C → C=CCC(C)/C=N/C

Reactant (Å):
C 0.408 1.706 -2.208
N 0.040 0.617 -1.671
C 0.394 0.421 -0.288
C 0.952 -0.965 0.130
C 0.534 -2.106 -0.775
C 0.085 -0.856 1.408
C -0.780 0.204 0.692
C -1.285 1.394 1.475
H 0.144 1.903 -3.242
H 0.986 2.466 -1.674
H 1.046 1.223 0.086
H 2.030 -0.987 0.290
H -0.542 -2.101 -0.947
H 1.019 -2.043 -1.748
H 0.800 -3.058 -0.315
H -0.410 -1.766 1.746
H 0.632 -0.416 2.243
H -1.595 -0.276 0.151
H -2.036 1.090 2.205
H -1.736 2.137 0.818
H -0.467 1.870 2.017

Transition state (Å), 52.8 kcal/mol above it:
C -0.221 1.987 -1.411
N 0.126 0.678 -1.493
C 0.727 0.293 -0.375
C 1.084 -1.098 0.118
C 0.543 -2.229 -0.735
C 0.289 -0.840 1.421
C -0.773 0.051 0.774
C -1.237 1.353 1.032
H -0.831 2.373 -2.220
H 0.512 2.698 -1.019
H 1.243 1.062 0.217
H 2.157 -1.228 0.268
H -0.526 -2.126 -0.917
H 1.035 -2.242 -1.706
H 0.718 -3.187 -0.244
H -0.120 -1.722 1.915
H 0.889 -0.279 2.137
H -1.449 -0.536 0.160
H -2.300 1.545 0.977
H -0.951 1.935 -0.249
H -0.699 1.971 1.744

Product (Å), at -2.6 kcal/mol:
C 0.363 2.171 -2.082
N 0.300 0.784 -1.662
C 0.828 0.500 -0.548
C 0.842 -0.885 0.028
C 0.122 -1.896 -0.851
C 0.302 -0.847 1.469
C -1.133 -0.433 1.561
C -1.555 0.660 2.194
H 0.861 2.229 -3.049
H 0.892 2.810 -1.366
H 1.308 1.275 0.067
H 1.896 -1.177 0.105
H -0.905 -1.590 -1.040
H 0.613 -1.983 -1.818
H 0.116 -2.874 -0.370
H 0.428 -1.842 1.903
H 0.910 -0.160 2.064
H -1.860 -1.073 1.074
H -2.603 0.922 2.234
H -0.650 2.548 -2.215
H -0.859 1.320 2.695

Bond lengths, start to saddle to product (Å; atoms in order): C3–C7 1.54, 1.91, 3.03; C8–H20 1.09, 1.44, 4.88; C1–H20 3.73, 1.37, 1.09